Calculated reactions (gas phase, no zero-point energy; closed-shell steps only)

reactant: N#C[C@](O)(C[C@H:1]1[CH2:2][O:3]1)c1ccc(N)cc1
product: N#CC(O)(C[CH2:1][CH:2]=[O:3])c1ccc(N)cc1
bonds: broken C1-O3, C2-H4; formed C1-H4
reaction energy: -93 ± 4 kJ/mol
barrier: 264 ± 9 kJ/mol